Computed reactions, easiest found (electronic energies, gas phase; relative to separate molecules; products apart, ions in contact; closed-shell steps only; machine-learned potential)

Reactions of C/N=N\C1CO1.CCCNS

| product | reaction energy (kcal/mol) | barrier (kcal/mol) | kind |
|---|---|---|---|
| C/[NH+]=N\C1CO1.CCCN[S-] | 10 ± 2 | 18 ± 1 | hydrogen transfer between molecules |
| CCCNSCC(O)/N=N\C | -42 ± 1 | 53 ± 1 |  |

---

Reactions of CC1=NC(=C=C=O)OC1

| product | reaction energy (kcal/mol) | barrier (kcal/mol) | kind |
|---|---|---|---|
| CC(C=O)N=C=C=C=O | 9 ± 1 | 52 ± 1 |  |
| C=C1COC(=C=C=O)N1 | 1 ± 1 | 76 ± 1 | [1,3] hydrogen shift |
| C/C(=C/O)N=C=C=C=O | 9 ± 1 | 78 ± 1 |  |
| Cc1coc(C=C=O)n1 | -23 ± 1 | 81 ± 1 | [1,5] hydrogen shift |

---

Reactions of CC(=O)C(C)(C)CNS

| product | reaction energy (kcal/mol) | barrier (kcal/mol) | kind |
|---|---|---|---|
| CC1(C)CNSC1(C)O | -5 ± 1 | 45 ± 1 |  |
| C=NS.CC(C)=C(C)O | 32 ± 1 | 50 ± 1 |  |
| CC(=O)SNCC(C)C | -7 ± 1 | 78 ± 1 |  |

---

Reactions of NN1CC(=O)C23O[S+]2[C-]13

| product | reaction energy (kcal/mol) | barrier (kcal/mol) | kind |
|---|---|---|---|
| NN1CC(=O)C(=O)C1=S | -54 ± 1 | 17 ± 2 |  |
| C=C([O-])C1=C(N=[NH2+])SO1 | 23 ± 2 | 36 ± 2 |  |
| NN1C=C(O)C23O[S+]2[C-]13 | 8 ± 1 | 69 ± 1 | [1,3] hydrogen shift |

---

Reactions of C/N=N\C(C)=N

| product | reaction energy (kcal/mol) | barrier (kcal/mol) | kind |
|---|---|---|---|
| C=N/N=C(/C)N | -22 ± 1 | 30 ± 1 | [1,5] hydrogen shift |
| CC1=NN(C)N1 | 14 ± 1 | 50 ± 1 | ring closure (ring of 4) |
| C=[N+]=[N-].CC=N | 14 ± 1 | 54 ± 1 |  |
| C=[NH+][N-]C(C)=N | -4 ± 1 | 57 ± 1 | [1,2] hydrogen shift |

---

Reactions of OC1=CNC1

| product | reaction energy (kcal/mol) | barrier (kcal/mol) | kind |
|---|---|---|---|
| C=C(O)C=N | -30 ± 1 | 31 ± 1 | ring opening |
| OC1C=[NH+][CH-]1 | 36 ± 1 | 60 ± 1 | [1,2] hydrogen shift |
| C1N[C@H]2O[C@@H]12 | 9 ± 1 | 61 ± 1 |  |

---

Reactions of C/C=C(\C)CC(F)S

| product | reaction energy (kcal/mol) | barrier (kcal/mol) | kind |
|---|---|---|---|
| C=C(C)CC.FC=S | 21 ± 1 | 39 ± 1 |  |
| CC[C@]1(C)C[C@H](F)S1 | -5 ± 1 | 46 ± 2 |  |
| C/C=C(\C)CC=S.F | 12 ± 1 | 47 ± 1 | loss of hydrogen fluoride |
| CC[C@]1(C)C[C@@H](F)S1 | -5 ± 1 | 55 ± 1 |  |
| C[C@H]1C[C@@H](F)S[C@@H]1C | -19 ± 1 | 57 ± 1 |  |
| C/C=C(C)/C=C/S.F | 8 ± 1 | 58 ± 1 | loss of hydrogen fluoride |

---

Reactions of C/N=C(\C#CC1=CC1C)NC

| product | reaction energy (kcal/mol) | barrier (kcal/mol) | kind |
|---|---|---|---|
| C=NC(=C=CC1=CC1C)NC | 10 ± 1 | 38 ± 1 | [1,5] hydrogen shift |
| C#CC1=CC1C.CN=C=NC | 28 ± 1 | 75 ± 1 |  |

---

Reactions of C[C@]1(N)N=CCS[C@@H]1Br

| product | reaction energy (kcal/mol) | barrier (kcal/mol) | kind |
|---|---|---|---|
| CC1=NC=CSC1Br.N | 9 ± 1 | 40 ± 1 | loss of ammonia |
| C=C/N=C(\C)N.S=CBr | 31 ± 1 | 44 ± 1 | retro-[4+2] cycloaddition |
| CC(=N)C(Br)SCC=N | 13 ± 1 | 57 ± 1 |  |
| C.NC1=NC=CSC1Br | 5 ± 1 | 68 ± 1 | loss of methane |
| C=CNC(C)(N)C(=S)Br | 18 ± 1 | 73 ± 1 |  |
| C[C@]1(N)N[C]CS[C@@H]1Br | 33 ± 1 | 81 ± 1 | [1,2] hydrogen shift |

---

Reactions of C=C1OCCCC1S

| product | reaction energy (kcal/mol) | barrier (kcal/mol) | kind |
|---|---|---|---|
| C[C@]12OCCC[C@H]1S2 | -5 ± 1 | 40 ± 1 |  |
| C=CCC(S)C(C)=O | -2 ± 1 | 61 ± 1 |  |
| O=C1CCCCC1S | -22 ± 1 | 76 ± 2 | [1,3] shift of a group |
| C=CCC(S)C(=C)O | 9 ± 1 | 77 ± 1 |  |
| C#CC(S)CCCO | 30 ± 1 | 84 ± 1 |  |

---

Reactions of CCC(C)N(N)[SiH3]

| product | reaction energy (kcal/mol) | barrier (kcal/mol) | kind |
|---|---|---|---|
| CCC(C)=N.N[SiH3] | -17 ± 1 | 70 ± 1 |  |
| CC/C(C)=N/[SiH3].N | -15 ± 1 | 70 ± 1 | loss of ammonia |
| CC/C(C)=N\[SiH3].N | -14 ± 1 | 70 ± 1 | loss of ammonia |
| CC1CC[SiH2]N1N.[H][H] | 11 ± 1 | 74 ± 1 | loss of hydrogen |
| C=CCC.NN[SiH3] | 21 ± 1 | 79 ± 1 |  |
| CC(C)CN(N)[SiH3] | 1 ± 1 | 112 ± 1 |  |

---

Reactions of CC1C[SiH2]/C1=C1/CN1

| product | reaction energy (kcal/mol) | barrier (kcal/mol) | kind |
|---|---|---|---|
| CC1C#CCN[SiH2]C1 | -27 ± 1 | 49 ± 1 |  |
| CN=C=C1[SiH2]CC1C | -18 ± 1 | 53 ± 1 |  |
| C[C@H]1C[SiH2][C@]12[C@@H]1CN12 | 9 ± 1 | 67 ± 1 |  |
| C[C@H]1C[SiH2][C@@]12[C@H]1CN12 | 9 ± 1 | 67 ± 1 |  |